[3,3] sigmatropic shift, calculated (gas phase, no zero-point energy; closed-shell steps only)

reaction energy, barrier in kJ/mol
- C=NC(=C)N(C=N)C(=S)C#N → C=N/C(CN=C=C=S)=N\C=N: +183 ± 9, 261 ± 3
- O=C1C=C(Cl)CC1C#CCl → C=C(Cl)C1C(=O)C=C=C1Cl: +172 ± 3, 309 ± 3
- C=C(O)[Si](O)(CC=N)OC → C=CNC/C(O)=[Si](\O)OC: +236 ± 3, 272 ± 3
- C=C(C)C(C)(N)OC(=O)O → C/C(N)=C(/C)COC(=O)O: +4 ± 3, 103 ± 3
- C=CCO/C(C=C)=C\S → C=CCC(S)C(=O)C=C: -77 ± 3, 143 ± 3
- O=NSC(=O)C1CC=CC1=O → O=C=CC1CC=C(SN=O)O1: +128 ± 3, 213 ± 4
- C/C=C/NN(SC=O)C(=O)Cl → CC(C=N)O/C(Cl)=N\SC=O: -24 ± 3, 171 ± 3
- CC1=NC2CC(N)=C(O2)S1 → C=C(N)[C@@]12OC=N[C@]1(C)S2: -73 ± 3, 163 ± 3
- C=C=NC(C)(C)NC(=O)N=C → C=NC(=N)OC(=C)N=C(C)C: +52 ± 3, 148 ± 3
- C=CC(PN=C)SN(C)N → CN(N)S/C=C/CCN=P: +11 ± 3, 76 ± 3